Isomers by computed energy, kcal/mol (gas phase, electronic energies; best shapes found; ±0.3 kcal/mol)

C1CCC2=C(C1)CO2  0.0
C=C/C=C/COC=C  8.9
C=CCC1COC1=C  11.2
C=CCCC1=CCO1  17.0
C=C=C(CO)CC=C  17.4